Calculated relative energies of isomers, kcal/mol (gas phase, no zero-point energy; best shapes found; ±0.6 kcal/mol)

| isomer | energy |
|---|---|
| CSCNC(=O)CN | 0 |
| CCSNC(=O)CN | 6 |
| NCSCC(=O)CN | 17 |
| CSC/N=C(/O)CN | 18 |
| CSC[NH2+]/C([O-])=C\N | 42 |

| isomer | energy |
|---|---|
| FC1C=NOC1 | 0 |
| C/C(F)=C\N=O | 17 |
| C=C(F)CN=O | 25 |
| FC1[C]NOC1 | 36 |